Computed reactant, transition state and product (electronic energies, gas phase; from a machine-learned potential, ±0.7 kcal/mol)

C[C@H]1N=C[C@@](Cl)([C@H](N)Cl)O1 → C/C=N/[C@H](Cl)C(=O)[C@H](N)Cl

Reactant (Å):
C -2.50 0.11 0.36
C -1.33 -0.83 0.44
N -1.06 -1.49 -0.82
C 0.15 -1.26 -1.11
C 0.86 -0.44 -0.06
Cl 2.05 -1.58 0.77
C 1.69 0.76 -0.51
N 2.13 1.61 0.55
Cl 0.68 1.70 -1.64
O -0.15 -0.07 0.78
H -2.32 0.86 -0.41
H -3.40 -0.45 0.11
H -2.64 0.61 1.31
H -1.48 -1.60 1.20
H 0.64 -1.64 -2.00
H 2.55 0.41 -1.08
H 1.36 1.80 1.18
H 2.87 1.16 1.07

Transition state (Å), 30.6 kcal/mol above it:
C -2.89 -0.43 0.50
C -1.53 -1.00 0.37
N -1.01 -1.32 -0.80
C 0.21 -0.98 -1.05
C 0.63 0.19 -0.21
Cl 1.81 -1.82 0.50
C 1.88 0.98 -0.56
N 2.48 1.68 0.51
Cl 1.28 2.12 -1.83
O -0.17 0.57 0.64
H -3.16 0.13 -0.39
H -3.60 -1.25 0.64
H -2.93 0.20 1.38
H -1.06 -1.47 1.24
H 0.75 -1.33 -1.91
H 2.60 0.33 -1.04
H 1.77 2.07 1.12
H 3.05 1.04 1.05

Product (Å), at +8.9 kcal/mol:
C -3.29 -1.24 0.38
C -1.81 -1.31 0.29
N -1.16 -0.55 -0.49
C 0.25 -0.57 -0.57
C 0.84 0.70 0.04
Cl 1.14 -1.89 0.34
C 2.21 1.12 -0.47
N 2.79 2.13 0.30
Cl 1.83 1.68 -2.20
O 0.28 1.32 0.91
H -3.68 -0.49 -0.30
H -3.72 -2.21 0.15
H -3.59 -0.99 1.40
H -1.29 -2.03 0.93
H 0.56 -0.69 -1.60
H 2.86 0.27 -0.63
H 2.17 2.50 1.00
H 3.72 1.93 0.64

Changing bonds at start, saddle and product (Å; atoms numbered as listed): C2–O10 1.45, 2.09, 3.41; C5–Cl6 1.84, 2.43, 2.63; C4–Cl6 2.69, 2.38, 1.84


CC(C)CC(=O)C=O.[Cl-] → CC(C)/C=C(\[O-])C(O)Cl (addition)

Reactant (Å):
C -0.55 0.40 -0.30
C -1.32 0.26 0.98
O -0.85 0.50 2.08
C -2.82 0.04 0.87
O -3.46 0.48 -0.07
C 0.96 0.39 -0.11
C 1.66 0.80 -1.41
C 1.45 -0.98 0.34
Cl -1.87 -2.47 0.61
H -0.88 -0.39 -0.98
H -0.87 1.35 -0.74
H -3.28 -0.38 1.77
H 1.21 1.11 0.67
H 2.74 0.82 -1.28
H 1.42 0.10 -2.21
H 1.34 1.80 -1.73
H 0.96 -1.29 1.26
H 2.53 -0.98 0.49
H 1.20 -1.74 -0.41

Transition state (Å), 42.0 kcal/mol above it:
C -0.46 -0.03 -0.18
C -1.20 -0.25 1.04
O -0.84 -0.12 2.21
C -2.70 -0.32 0.68
O -2.91 0.47 -0.35
C 0.96 0.45 -0.06
C 1.46 1.03 -1.38
C 1.90 -0.65 0.42
Cl -3.02 -2.23 0.26
H -0.61 -0.83 -0.91
H -1.73 0.60 -0.60
H -3.37 -0.23 1.53
H 0.97 1.24 0.70
H 2.49 1.39 -1.30
H 1.43 0.27 -2.16
H 0.82 1.85 -1.70
H 1.55 -1.05 1.37
H 2.93 -0.29 0.55
H 1.92 -1.47 -0.30

Product (Å), at +30.5 kcal/mol:
C -0.39 0.04 -0.17
C -1.22 -0.05 0.93
O -0.94 0.20 2.14
C -2.69 -0.37 0.64
O -3.22 0.40 -0.38
C 1.05 0.40 -0.01
C 1.65 0.94 -1.31
C 1.88 -0.78 0.50
Cl -2.89 -2.17 0.20
H -0.70 -0.42 -1.11
H -2.44 0.73 -0.84
H -3.28 -0.28 1.54
H 1.11 1.19 0.75
H 2.70 1.21 -1.19
H 1.59 0.18 -2.10
H 1.11 1.82 -1.65
H 1.45 -1.15 1.43
H 2.93 -0.50 0.69
H 1.87 -1.59 -0.23

Changing bonds at start, saddle and product (Å; atoms numbered as listed): C1–H11 1.10, 1.48, 2.26; C4–Cl9 2.69, 1.98, 1.86; O5–H11 2.81, 1.21, 0.97